Computed reactions, easiest found (gas phase, no zero-point energy; reactants and products apart; closed-shell steps only)

OC1NCON1
1. NOCNC=O; ΔE = -8.7 ± 0.4 kcal/mol, activation energy 37.3 ± 0.4 kcal/mol
2. C=N.[O-]/[NH+]=C\O; ΔE = +25.8 ± 0.5 kcal/mol, activation energy 39.0 ± 0.4 kcal/mol  (retro-[3+2] cycloaddition)
3. NCONC=O; ΔE = -5.5 ± 0.4 kcal/mol, activation energy 40.3 ± 0.5 kcal/mol
4. C1=NOCN1.O; ΔE = +4.0 ± 0.4 kcal/mol, activation energy 47.1 ± 0.4 kcal/mol  (loss of water)
5. C1=NCON1.O; ΔE = +8.4 ± 0.4 kcal/mol, activation energy 50.9 ± 0.4 kcal/mol  (loss of water)
6. NOC/N=C/O; ΔE = +3.7 ± 0.4 kcal/mol, activation energy 60.4 ± 0.4 kcal/mol

O/C=C/C=C1/C=CC=[O+]1
1. O=C/C=C/c1ccc[oH+]1; ΔE = +49.6 ± 0.4 kcal/mol, activation energy 68.8 ± 0.4 kcal/mol  (hydrogen shift)

C=C(C)C(N)N.O=NC1=C(O)C1
1. C[C@@]1(C(N)N)CON=C2C[C@]21O; ΔE = -48.1 ± 0.9 kcal/mol, activation energy 18.7 ± 0.9 kcal/mol  ([4+2] cycloaddition)
2. CC(C)(C(N)N)C1C(O)=C1N=O; ΔE = -29.8 ± 0.8 kcal/mol, activation energy 76.7 ± 1.0 kcal/mol  (addition)

O=C1CBC2(CN2)O1
1. O=C1C[BH-]2[NH+]3CC23O1; ΔE = -2.6 ± 0.6 kcal/mol, activation energy 2.0 ± 0.6 kcal/mol  (ring closure (ring of 3))
2. O=C(O)CBC1=NC1; ΔE = +8.7 ± 0.6 kcal/mol, activation energy 52.0 ± 0.6 kcal/mol
3. O=C=CBC1(O)CN1; ΔE = +7.4 ± 0.6 kcal/mol, activation energy 63.4 ± 0.6 kcal/mol
4. OC1=CBC2(CN2)O1; ΔE = +2.5 ± 0.6 kcal/mol, activation energy 65.7 ± 0.6 kcal/mol  ([1,3] hydrogen shift)

CC1(C)C[C@@H](SN)[C@]1(C)Br
1. Br.CC1=C(SN)CC1(C)C; ΔE = +20.8 ± 0.7 kcal/mol, activation energy 46.6 ± 0.7 kcal/mol  (loss of hydrogen bromide)
2. C/C(Br)=C\SN.C=C(C)C; ΔE = +22.7 ± 0.7 kcal/mol, activation energy 65.4 ± 2.1 kcal/mol  (retro-[2+2] cycloaddition)
3. CC(Br)(C=S)C(C)(C)CN; ΔE = -1.7 ± 0.7 kcal/mol, activation energy 76.8 ± 0.7 kcal/mol

C=CCPC=C.O=C1CC1(F)F
1. C=CCP(C=C)OC1CC1(F)F; ΔE = -43.1 ± 0.8 kcal/mol, activation energy 38.7 ± 0.9 kcal/mol  (addition)